Calculated reaction path (gas phase, no zero-point energy; from a machine-learned potential, ±0.6 kcal/mol)

O=C=C(Br)OC=S → O=C1S[C@H]2O[C@@]12Br

Start (Å)
O 0.07 -0.94 2.72
C 0.33 -0.65 1.63
C 0.64 -0.32 0.39
Br 1.82 -1.40 -0.58
O 0.19 0.86 -0.16
C -0.87 0.73 -1.01
S -1.52 1.99 -1.76
H -1.21 -0.30 -1.11

Saddle point (Å), 22 kcal/mol above the start
O -0.69 -0.47 2.17
C -0.17 -0.07 1.22
C 0.64 -0.32 0.11
Br 2.04 -1.55 0.28
O 0.75 0.64 -0.87
C -0.62 0.50 -1.01
S -1.55 1.49 -0.06
H -0.95 -0.25 -1.72

Product (Å), -11 kcal/mol from the start
O -0.29 0.12 2.39
C -0.38 0.22 1.21
C 0.45 -0.30 0.03
Br 1.52 -1.84 0.13
O 0.86 0.78 -0.78
C -0.43 0.21 -1.01
S -1.62 0.99 0.11
H -0.66 -0.20 -1.97

Changing bonds at start, saddle and product (Å; atoms numbered as listed): C2–S7 4.68, 2.44, 1.83; C3–C6 2.31, 1.87, 1.45